Loss of hydrogen sulfide: 6 computed examples (gas phase, no zero-point energy; products apart; closed-shell steps only; machine-learned potential, ±0.5 kcal/mol)

barrier, reaction energy in kcal/mol
- CCCC(O)(CN)CS → CCCC(=O)CCN.S: 70.2, 7.2
- CS/C=C/C(C)(O)S → CS/C=C/C(C)=O.S: 40.0, 4.6
- CC(F)(Cl)CSS → CC(F)(Cl)C=S.S: 71.0, 27.4
- C[C@@H]1CO[C@@]1(N)S → CC1COC1=N.S: 34.3, 8.3
- CNCC(N)(S)C#N → CNCC(=N)C#N.S: 46.9, 14.1
- CN1CC=CC1S → Cn1cccc1.S: 26.4, -7.1